Calculated reaction energies (gas phase, no zero-point energy; products apart; ±3 kJ/mol)

From CC1(C)NCCCC1=O
* CC1(C)[NH2+]CCC=C1[O-], energy change 179 kJ/mol
* CC1(C)N2CCCC21O, energy change 97 kJ/mol
* CC(C)=C(O)CCC=N, energy change 68 kJ/mol
* C=CCNC(C)(C)C=O, energy change 110 kJ/mol
* CCCN=C(C)C.[C-]#[O+], energy change 70 kJ/mol
* C=NC(C)(C)C(=O)CC, energy change 69 kJ/mol


From CC1=N[C@@H](O)[C@H](Br)C1=N
* CC(=N)C(=N)C(Br)C=O, energy change 48 kJ/mol
* CC(=N/C=O)/C(N)=C\Br, energy change 51 kJ/mol
* CC1=NC=C(Br)C1=N.O, energy change 77 kJ/mol
* Br.CC1=NC(O)=CC1=N, energy change 60 kJ/mol
* CC1(/N=C/O)N/C1=C\Br, energy change 163 kJ/mol
* C=C1N=CC(Br)C1=N.O, energy change 83 kJ/mol
* C/C=N/[C@@H](O)[C@H](Br)C#N, energy change 41 kJ/mol